Calculated reactions, lowest barriers found (gas phase, no zero-point energy; reactants and products apart; closed-shell steps only)

**BrC1=CCCN1.CC(Cl)CBr**
1. Br.C[C@H](Cl)C[C@@H]1CCN=C1Br; ΔE = -13.1 ± 0.8 kcal/mol, barrier 51.7 ± 0.8 kcal/mol
2. C[C@](Cl)(CBr)[C@]1(Br)CCCN1; ΔE = -27.4 ± 0.8 kcal/mol, barrier 62.5 ± 0.9 kcal/mol  (addition)

**CC(C)[Si@]1(C)CN[C@@H]1NC#N**
1. CC(C)[Si](C)(/C=N\C#N)CN; ΔE = -5.4 ± 0.8 kcal/mol, barrier 36.9 ± 0.8 kcal/mol

**CC#CC(=O)/C(C)=N/SCC**
1. C=C.CC#CC(=O)C(C)N=S; ΔE = 52.3 ± 2.1 kcal/mol, barrier 65.5 ± 0.8 kcal/mol  (loss of ethylene)

**C=C(C)CC1(OC)NN1C**
1. C=C(C)CN/C(=N\C)OC; ΔE = -36.1 ± 0.7 kcal/mol, barrier 44.5 ± 0.8 kcal/mol
2. C=NC(N)(CC(=C)C)OC; ΔE = -28.6 ± 0.7 kcal/mol, barrier 61.6 ± 2.1 kcal/mol
3. C=C(C)CC1=NN1C.CO; ΔE = 29.7 ± 0.7 kcal/mol, barrier 68.6 ± 0.7 kcal/mol  (loss of methanol)
4. C=C(C)/C=C1/NN1C.CO; ΔE = 26.8 ± 0.7 kcal/mol, barrier 75.2 ± 0.7 kcal/mol  (loss of methanol)